Easiest reactions found, calculated (gas phase, no zero-point energy; reactants and products apart)

{
  "reactant": "C=CCCC=C=O.C=COC",
  "reactions_ev": [
    {
      "product": "C=CCC[C@@H]1C(=O)C[C@H]1OC",
      "barrier": 0.81,
      "reaction_energy": -1.09,
      "error": 0.02,
      "type": "[2+2] cycloaddition"
    },
    {
      "product": "C=CC/C=C/C(=O)CCOC",
      "barrier": 1.54,
      "reaction_energy": -1.17,
      "error": 0.09,
      "type": "addition"
    },
    {
      "product": "C=CCCC#COCCOC",
      "barrier": 2.41,
      "reaction_energy": 0.84,
      "error": 0.02,
      "type": "addition"
    }
  ]
}

* * *

{
  "reactant": "CC(C)=C=O.CN",
  "reactions_ev": [
    {
      "product": "CNC(=O)C(C)C",
      "barrier": 1.52,
      "reaction_energy": -1.92,
      "error": 0.02,
      "type": "addition"
    },
    {
      "product": "CNC(C)(C)[C]O",
      "barrier": 1.85,
      "reaction_energy": 1.15,
      "error": 0.03,
      "type": "addition"
    }
  ]
}

* * *

{
  "reactant": "CC(O)=C=O.CN",
  "reactions_ev": [
    {
      "product": "C[NH2+]/C([O-])=C(\\C)O",
      "barrier": 0.03,
      "reaction_energy": -0.33,
      "error": 0.02,
      "type": "addition"
    }
  ]
}

* * *

{
  "reactant": "CC(=O)CC(C)=C=O.CN",
  "reactions_ev": [
    {
      "product": "C[NH2+]/C([O-])=C(/C)CC(C)=O",
      "barrier": 0.16,
      "reaction_energy": -0.3,
      "error": 0.03,
      "type": "addition"
    }
  ]
}

* * *

{
  "reactant": "CN.CS(=O)CC=C=O",
  "reactions_ev": [
    {
      "product": "CN.CS(=O)CC#CO",
      "barrier": 1.34,
      "reaction_energy": 1.3,
      "error": 0.03,
      "type": "hydrogen shift, carried by another molecule"
    },
    {
      "product": "CNC(=O)CCS(C)=O",
      "barrier": 1.53,
      "reaction_energy": -1.97,
      "error": 0.03,
      "type": "addition"
    }
  ]
}

* * *

{
  "reactant": "BC.CC(=C=O)CN",
  "reactions_ev": [
    {
      "product": "BO/C(C)=C(/C)CN",
      "barrier": 0.83,
      "reaction_energy": -2.1,
      "error": 0.02
    },
    {
      "product": "CBC(=O)C(C)CN",
      "barrier": 1.23,
      "reaction_energy": -1.34,
      "error": 0.03,
      "type": "addition"
    },
    {
      "product": "BO[C]C(C)(C)CN",
      "barrier": 2.05,
      "reaction_energy": 0.4,
      "error": 0.03
    }
  ]
}

* * *

{
  "reactant": "BC.CCCC=C=O",
  "reactions_ev": [
    {
      "product": "CBO/C=C/CCC",
      "barrier": 0.22,
      "reaction_energy": -2.54,
      "error": 0.02,
      "type": "addition"
    },
    {
      "product": "CBO/C=C\\CCC",
      "barrier": 0.23,
      "reaction_energy": -2.55,
      "error": 0.02,
      "type": "addition"
    },
    {
      "product": "CBC(C)CC=C=O.[H][H]",
      "barrier": 1.02,
      "reaction_energy": 0.15,
      "error": 0.02
    }
  ]
}

* * *

{
  "reactant": "BC.COCC(C)=C=O",
  "reactions_ev": [
    {
      "product": "CBO/C=C(/C)COC",
      "barrier": 0.25,
      "reaction_energy": -2.57,
      "error": 0.03,
      "type": "addition"
    },
    {
      "product": "CBO/C=C(\\C)COC",
      "barrier": 0.26,
      "reaction_energy": -2.61,
      "error": 0.03,
      "type": "addition"
    },
    {
      "product": "BO/C(C)=C(/C)COC",
      "barrier": 0.9,
      "reaction_energy": -2.08,
      "error": 0.03
    },
    {
      "product": "CBCOCC(C)=C=O.[H][H]",
      "barrier": 1.12,
      "reaction_energy": 0.1,
      "error": 0.03
    }
  ]
}